Calculated reaction energies (gas phase, electronic energies; reactants and products apart; closed-shell steps only; machine-learned potential)

# CC1=C(C=O)C(F)C=C1
* CC1=CCC(F)=C1C=O, reaction energy -16 ± 3 kJ/mol
* C=C1C=CC(F)/C1=C/O, reaction energy 24 ± 3 kJ/mol
* CC1=CC=C(F)C1C=O, reaction energy 6 ± 3 kJ/mol
* CC1=CC(F)C=C1C=O, reaction energy 2 ± 3 kJ/mol
* CC1=CC=C(F)/C1=C\O, reaction energy -2 ± 3 kJ/mol
* CC1=C[C@@H]2OC=C1[C@H]2F, reaction energy 287 ± 3 kJ/mol

* * *

# C#CC/C(=C\S)CC
* C#CCC(C=S)CC, reaction energy 1 ± 2 kJ/mol
* C=C1CC/C(=C/S)C1, reaction energy -124 ± 2 kJ/mol

* * *

# C=C(C)CSN=O
* C=C(C)C=S.N=O, reaction energy 115 ± 9 kJ/mol
* C=C(C)CON=S, reaction energy 54 ± 2 kJ/mol

* * *

# C=CN(C)C.CSN1CC1
* CSN1CC1C[CH-][NH+](C)C, reaction energy 125 ± 3 kJ/mol

* * *

# C/C(C=O)=C\Cl
* CC1=COC1Cl, reaction energy 116 ± 2 kJ/mol
* CC(=C=O)CCl, reaction energy 20 ± 2 kJ/mol
* C/C(Cl)=C\C=O, reaction energy 6 ± 2 kJ/mol

* * *

# C[C@@]1(CF)C[C@]1(C)Br
* C=C(C)C(C)(Br)CF, reaction energy -34 ± 2 kJ/mol
* Br.C=C1CC1(C)CF, reaction energy 124 ± 3 kJ/mol
* C/C(=C\F)C(C)(C)Br, reaction energy -42 ± 2 kJ/mol
* C=C(Br)CC(C)CF, reaction energy -25 ± 2 kJ/mol

* * *

# C=COC(=C)OC(=S)CC
* C=COC(=O)CC(=S)CC, reaction energy -98 ± 3 kJ/mol
* C=C=O.CCC(=S)CC=O, reaction energy 5 ± 3 kJ/mol
* C=C1O[C@@H]2C[C@](CC)(O1)S2, reaction energy -39 ± 3 kJ/mol
* C=COC(C)=O.CC=C=S, reaction energy 1 ± 3 kJ/mol
* C#C.CCC(=S)OC(C)=O, reaction energy 44 ± 3 kJ/mol
* C=C1OCCS/C(=C/C)O1, reaction energy -20 ± 3 kJ/mol
* C#COC(=S)CC.CC=O, reaction energy 145 ± 3 kJ/mol
* C#C.C=C(O)OC(=S)CC, reaction energy 130 ± 3 kJ/mol
* C#COC(=S)CC.C=CO, reaction energy 184 ± 3 kJ/mol

* * *

# CC1(Br)CNCCS1
* Br.C=C1CNCCS1, reaction energy 100 ± 2 kJ/mol
* Br.CC1=CNCCS1, reaction energy 70 ± 3 kJ/mol
* C=CNCC(C)(S)Br, reaction energy 70 ± 2 kJ/mol
* C/C(Br)=C\NCCS, reaction energy 85 ± 2 kJ/mol
* C[C@@H](Br)[C@@H]1NCCS1, reaction energy 5 ± 2 kJ/mol
* C=NCCSC(C)Br, reaction energy 82 ± 2 kJ/mol

* * *

# CC1(CCS)[BH2-]OC1=[NH2+]
* C=S.CC1(C)[BH2-]OC1=[NH2+], reaction energy 115 ± 3 kJ/mol

* * *

# CC1=CCC(C)PC1
* C=CPCC(C)C=C, reaction energy 113 ± 2 kJ/mol
* C[C@@]12CC[C@@H](C1)PC2, reaction energy -39 ± 2 kJ/mol

* * *

# BCC(C)C(C)(C)N
* BCC(C)C(=C)C.N, reaction energy 63 ± 2 kJ/mol
* BC.C=CC(C)(C)N, reaction energy 90 ± 2 kJ/mol
* BCC(C)C(C)=N.C, reaction energy 56 ± 2 kJ/mol
* B/C=C/C(C)(C)N.C, reaction energy 55 ± 2 kJ/mol
* BCCC.CC(C)=N, reaction energy 66 ± 2 kJ/mol
* BC/C(C)=C(/C)N.C, reaction energy 77 ± 2 kJ/mol

* * *

# C=NC(=C)C1CNC=N1
* C=C=NC.c1c[nH]cn1, reaction energy 37 ± 3 kJ/mol
* C1=NC=NC1.C=CN=C, reaction energy 85 ± 3 kJ/mol
* C=NC(=C)[C-]1CNC=[NH+]1, reaction energy 147 ± 3 kJ/mol
* C=NC(=C)/C(C)=N/C=N, reaction energy 46 ± 3 kJ/mol